Computed reactions and their energies (gas phase, no zero-point energy; products apart; closed-shell steps only; machine-learned potential, ±0.5 kcal/mol)

Reactant: CC(=O)C/C=C/c1ccccc1
Product: CC(=O)C[C@@H]1C=C2C=CC=C[C@H]21
Reaction energy: 43.1 kcal/mol

* * *

Reactant: O=C(O)C/C=C/c1ccccc1
Product: O=C1CCC(c2ccccc2)O1
Reaction energy: -6.0 kcal/mol

Reactant: O=C(O)C/C=C/c1ccccc1
Product: O.O=C=C/C=C/c1ccccc1
Reaction energy: 33.3 kcal/mol

Reactant: O=C(O)C/C=C/c1ccccc1
Product: O[C@@H]1C=C[C@@H](c2ccccc2)O1
Reaction energy: 21.0 kcal/mol

* * *

Reactant: C=Cc1cccc(F)c1
Product: FC1=CC2=CCC2C=C1
Reaction energy: 43.9 kcal/mol

* * *

Reactant: C=C=NC(C)(C)N
Product: CC#N.CC(C)=N
Reaction energy: -10.7 kcal/mol

Reactant: C=C=NC(C)(C)N
Product: C=C(C)N.CC#N
Reaction energy: -6.8 kcal/mol

Reactant: C=C=NC(C)(C)N
Product: C=C1[N-]C(C)(C)[NH2+]1
Reaction energy: 37.1 kcal/mol